Calculated reactions, lowest barriers found (electronic energies, gas phase; relative to separate molecules; from a machine-learned potential)

Reactant: CC#CC1=CCC1.O=[O+][O-]
Product: CC#C[C@]12CC[C@H]1OOO2
Barrier: 9 ± 3 kJ/mol
Reaction energy: -254 ± 4 kJ/mol

Reactant: CC#CC1=CCC1.O=[O+][O-]
Product: CC1=C(C2=CCC2)OOO1
Barrier: 29 ± 2 kJ/mol
Reaction energy: -273 ± 2 kJ/mol

---

Reactant: NC(=O)C1=CCC1.O=[O+][O-]
Product: NC(=O)[C@]12CC[C@H]1OOO2
Barrier: 1 ± 3 kJ/mol
Reaction energy: -278 ± 3 kJ/mol

---

Reactant: O=[O+][O-].OCCC1=CCC1
Product: OCC[C@]12CC[C@H]1OOO2
Barrier: 9 ± 2 kJ/mol
Reaction energy: -267 ± 2 kJ/mol

---

Reactant: Clc1ccc(C2=CCC2)cc1.O=[O+][O-]
Product: Clc1ccc([C@]23CC[C@H]2OOO3)cc1
Barrier: -1 ± 4 kJ/mol
Reaction energy: -258 ± 4 kJ/mol

Reactant: Clc1ccc(C2=CCC2)cc1.O=[O+][O-]
Product: ClC1=C[C@H]2OOO[C@@]2(C2=CCC2)C=C1
Barrier: 52 ± 4 kJ/mol
Reaction energy: -82 ± 4 kJ/mol